Isomers, calculated energies in kcal/mol (gas phase, electronic energies; best shapes found; machine-learned potential, ±0.6 kcal/mol)

| isomer | energy |
|---|---|
| CC(=O)C1=NC(O)CC1=S | 0.0 |
| CC(=O)C1=NOCC=C1S | 34.6 |
| CC(=O)C1=NOCCC1=S | 35.5 |
| C/C(O)=C1\C(=S)CC2ON12 | 41.6 |
| CC1(O)SC2=CCON=C21 | 48.4 |
| C=CC(=S)C(N=O)C(C)=O | 61.0 |
| CC(=O)C1=N[OH+]CC=C1[S-] | 86.0 |

| isomer | energy |
|---|---|
| O=C(F)CCCF | 0.0 |
| F[C@H]1CC[C@@H](F)O1 | 3.4 |
| O=CCCC(F)F | 9.4 |
| O=CCC(F)CF | 18.5 |

| isomer | energy |
|---|---|
| C/C(=N\O)C(=O)O | 0.0 |
| CC1=NOC1(O)O | 29.1 |
| CC1=C(O)ON1O | 77.8 |

| isomer | energy |
|---|---|
| CB/C=C1/CN=C[SiH]1C | 0.0 |
| CB[C@H]1[C@@H]2CN=C[Si@]12C | 3.1 |
| C/[BH-]=C\[C@H]1C=[N+]=C[Si@@H]1C | 35.6 |